Calculated reactions, lowest barriers found (electronic energies, gas phase; products apart; closed-shell steps only; from a machine-learned potential)

NCS/C=N\C(S)=C\NC=O
1. NCS/C=N\C(=S)[C@H]1N[C@H]1O; activation energy 43 ± 1 kcal/mol, reaction energy 26 ± 1 kcal/mol
2. NCSC/N=C([S-])/C=[NH+]/C=O; activation energy 45 ± 2 kcal/mol, reaction energy 19 ± 1 kcal/mol
3. NCS/C=N\C1(S)CN=CO1; activation energy 76 ± 1 kcal/mol, reaction energy 7 ± 1 kcal/mol

OC/C=C(\Cl)C(O)F
1. F.O=C/C(Cl)=C/CO; activation energy 45 ± 1 kcal/mol, reaction energy 8 ± 1 kcal/mol
2. OCC[C@]1(Cl)O[C@@H]1F; activation energy 69 ± 1 kcal/mol, reaction energy 13 ± 1 kcal/mol
3. C=C=C(Cl)C(O)F.O; activation energy 72 ± 1 kcal/mol, reaction energy 25 ± 1 kcal/mol
4. F.O/C=C/C(Cl)=C\O; activation energy 74 ± 1 kcal/mol, reaction energy 12 ± 1 kcal/mol
5. OCC[C@]1(Cl)O[C@H]1F; activation energy 74 ± 1 kcal/mol, reaction energy 14 ± 1 kcal/mol
6. C=C[C@](O)(Cl)[C@H](O)F; activation energy 74 ± 1 kcal/mol, reaction energy -7 ± 1 kcal/mol
7. O[C@H](F)[C@H](Cl)[C@H]1CO1; activation energy 75 ± 1 kcal/mol, reaction energy 11 ± 1 kcal/mol
8. O=CF.OC/C=C\Cl; activation energy 84 ± 1 kcal/mol, reaction energy 9 ± 1 kcal/mol
9. O=C(F)/C(Cl)=C/CO.[H][H]; activation energy 89 ± 1 kcal/mol, reaction energy 17 ± 1 kcal/mol

N[C@](F)(CF)[C@@H](O)Br
1. Br.NC(F)(C=O)CF; activation energy 41 ± 1 kcal/mol, reaction energy 17 ± 1 kcal/mol
2. F.N=C(CF)C(O)Br; activation energy 49 ± 1 kcal/mol, reaction energy 16 ± 1 kcal/mol
3. N[C@@](F)(Br)[C@H](O)CF; activation energy 64 ± 1 kcal/mol, reaction energy 4 ± 1 kcal/mol

OC1(CP)NC=NCO1
1. C=NC=N.O=C(O)CP; activation energy 35 ± 1 kcal/mol, reaction energy 15 ± 1 kcal/mol
2. O=C(CP)N/C=N\CO; activation energy 47 ± 1 kcal/mol, reaction energy 2 ± 1 kcal/mol
3. O.PCC1=NC=NCO1; activation energy 51 ± 1 kcal/mol, reaction energy 13 ± 1 kcal/mol

C/C=C(\[SiH2]C)N(C)C
1. C[C@H]1[C@H](N(C)C)[Si@@H]1C; activation energy 78 ± 2 kcal/mol, reaction energy 11 ± 1 kcal/mol
2. C.C=CC(=[SiH2])N(C)C; activation energy 85 ± 1 kcal/mol, reaction energy 45 ± 1 kcal/mol

CN1CNCC1C(=O)F
1. C=NCC(NC)C(=O)F; activation energy 61 ± 1 kcal/mol, reaction energy 9 ± 1 kcal/mol
2. CN1CNCC1=C=O.F; activation energy 64 ± 1 kcal/mol, reaction energy 38 ± 1 kcal/mol
3. C=NCNC/C=C(\O)F; activation energy 69 ± 1 kcal/mol, reaction energy 27 ± 1 kcal/mol
4. C/N=C\NC/C=C(\O)F; activation energy 78 ± 1 kcal/mol, reaction energy 22 ± 1 kcal/mol
5. C[NH+]1CN[CH-]C1C(=O)F; activation energy 80 ± 1 kcal/mol, reaction energy 71 ± 1 kcal/mol

C=C=C[C@H](C)NS[C@@](C)(F)S
1. C=C=CC(C)NSC(C)=S.F; activation energy 43 ± 1 kcal/mol, reaction energy 1 ± 1 kcal/mol

C=C(C)C1=C(Cl)OC1
1. C=C(C)C(=C)C(=O)Cl; activation energy 26 ± 1 kcal/mol, reaction energy -30 ± 1 kcal/mol
2. CC1=C2COC2(Cl)C1; activation energy 61 ± 1 kcal/mol, reaction energy 33 ± 1 kcal/mol
3. C=C(C)C1[CH-][O+]=C1Cl; activation energy 69 ± 1 kcal/mol, reaction energy 49 ± 1 kcal/mol
4. C=C(C)C#CCl.C=O; activation energy 86 ± 1 kcal/mol, reaction energy 30 ± 1 kcal/mol